Computed reactions and their energies (electronic energies, gas phase; products apart; closed-shell steps only; machine-learned potential)

From CC(=O)[C@H]1C[C@@H]1/C=C/CCl

| product | reaction energy (kcal/mol) |
|---|---|
| C=C(/C=C\CCCl)C(C)=O | -3.9 ± 0.7 |
| C=C(O)[C@H]1C[C@@H]1/C=C/CCl | 13.7 ± 0.7 |

From NC(=O)/C=C/[C@H]1C[C@@H]1C1CCC1

| product | reaction energy (kcal/mol) |
|---|---|
| N=C(O)/C=C/[C@H]1C[C@@H]1C1CCC1 | 10.9 ± 0.8 |
| C=C(C/C=C/C(N)=O)C1CCC1 | -6.1 ± 0.8 |

From C=C[C@H]1C[C@@H]1C(=O)O

| product | reaction energy (kcal/mol) |
|---|---|
| O=C(O)C1CC=CC1 | -20.6 ± 0.3 |
| C/C=C\C=C\C(=O)O | -10.5 ± 0.3 |
| C=C/C=C/C=C(O)O | 12.9 ± 0.3 |
| C=CCCC1OC1=O | 24.6 ± 0.3 |
| C=C(/C=C\C)C(=O)O | -5.7 ± 0.3 |
| C=C=CC(C)C(=O)O | 7.5 ± 0.3 |
| C=C=CCC=C(O)O | 32.4 ± 0.3 |
| C=CC1=CC1.O=CO | 53.0 ± 0.3 |

From FC[C@H]1C[C@@H]1/C=C/[C@H]1CO1

| product | reaction energy (kcal/mol) |
|---|---|
| O=CC/C=C/[C@H]1C[C@@H]1CF | -20.7 ± 0.7 |
| C[C@@H](C=C=C[C@H]1CO1)CF | 5.2 ± 0.7 |

From COC(=O)[C@H]1C[C@@H]1/C=C\c1cccs1

| product | reaction energy (kcal/mol) |
|---|---|
| CO/C([O-])=C/C/C=C\C=C1/C=CC=[S+]1 | 45.2 ± 2.2 |
| C=C(/C=C\Cc1cccs1)C(=O)OC | -0.5 ± 1.0 |

From C=C[C@H]1C[C@@H]1Br

| product | reaction energy (kcal/mol) |
|---|---|
| C=C/C=C/CBr | -11.8 ± 0.4 |
| C/C=C\C=C\Br | -10.7 ± 0.4 |
| C=C(Br)/C=C\C | -9.0 ± 0.4 |
| C=C/C=C\CBr | -10.5 ± 0.4 |